Calculated reactions (gas phase, electronic energies; relative to separate molecules; from a machine-learned potential, ±0.4 kcal/mol)

reaction, barrier (kcal/mol)
C#CC/C=C/C=C.C=CO>>C#CC[C@@H]1C=CC[C@@H](O)C1,26.3
C#CC/C=C/C=C.C=CO>>C#CC/C=C/C(C)CC=O,29.4
C#CC/C=C/C=C.C=CO>>C=C/C=C/C/C=C/CC=O,32.6
C#CC/C=C/C=C.C=CO>>C#CCC(/C=C\C)OC=C,45.6
C#CC/C=C/C=C.C=CO>>C#CCC/C=C\COC=C,54.3